Lowest calculated barriers found (gas phase, no zero-point energy; reactants and products apart; closed-shell steps only; from a machine-learned potential)

Start: CS[C@H](O)[C@H](F)ON
* CS.NOC(F)C=O, ΔE = 19 ± 1 kcal/mol   Ea = 51 ± 1 kcal/mol
* CS/C(O)=C/ON.F, ΔE = 19 ± 1 kcal/mol   Ea = 60 ± 1 kcal/mol
* C[S+](O)[CH-]C(F)ON, ΔE = 39 ± 1 kcal/mol   Ea = 82 ± 1 kcal/mol
* CS/C=C(\F)ON.O, ΔE = 20 ± 1 kcal/mol   Ea = 86 ± 1 kcal/mol

Start: CONCF.O=C(F)/N=C\F
* CON(CF)C(F)/N=C(\O)F, ΔE = -10 ± 1 kcal/mol   Ea = 5 ± 1 kcal/mol
* CON(CF)C(O)(F)/N=C\F, ΔE = -4 ± 1 kcal/mol   Ea = 40 ± 1 kcal/mol
* O/C(F)=N\C(F)CONCF, ΔE = -11 ± 1 kcal/mol   Ea = 52 ± 1 kcal/mol
* CON[C@H](F)[C@H](F)/N=C(\O)F, ΔE = -14 ± 1 kcal/mol   Ea = 59 ± 1 kcal/mol

Start: C=C1CC2=C(C1)OO2.S=C1CCSN1
* C1CC(SCC2CC3=C(C2)OO3)=NS1, ΔE = -24 ± 1 kcal/mol   Ea = 24 ± 1 kcal/mol
* C1=C(SCC2CC3=C(C2)OO3)NSC1, ΔE = -10 ± 1 kcal/mol   Ea = 33 ± 1 kcal/mol
* CC1=CC2=C(C1)OO2.SC1=NSCC1, ΔE = 4 ± 1 kcal/mol   Ea = 38 ± 1 kcal/mol

Start: C=C(CCCl)ON
* N.O=C1CC1CCl, ΔE = -8 ± 1 kcal/mol   Ea = 46 ± 2 kcal/mol
* C=C1CCNO1.Cl, ΔE = 5 ± 1 kcal/mol   Ea = 58 ± 1 kcal/mol
* C=CC(=C)ON.Cl, ΔE = 17 ± 1 kcal/mol   Ea = 62 ± 1 kcal/mol
* NOC1(CCl)CC1, ΔE = 10 ± 1 kcal/mol   Ea = 74 ± 1 kcal/mol
* C=C=CCCl.NO, ΔE = 33 ± 1 kcal/mol   Ea = 79 ± 1 kcal/mol

Start: C=C(O)S/N=N\CO
* N#N.OCCC(O)=S, ΔE = -74 ± 1 kcal/mol   Ea = 22 ± 2 kcal/mol

Start: C=C(C)C1=CNSC1C#N
* C=C(C)[C@]1(C=N)S[C@@H]1C#N, ΔE = 4 ± 1 kcal/mol   Ea = 51 ± 2 kcal/mol
* C#N.C=C(C)c1cnsc1, ΔE = -4 ± 1 kcal/mol   Ea = 57 ± 1 kcal/mol